Easiest reactions found, calculated (gas phase, no zero-point energy; reactants and products apart; machine-learned potential, ±3 kJ/mol)

# CC(=S)C(=S)C(=O)F
* C=C1SC1(S)C(=O)F, reaction energy 41 kJ/mol; activation energy 196 kJ/mol
* C=C1SC(O)(F)C1=S, reaction energy 54 kJ/mol; activation energy 218 kJ/mol
* C=C(S)C(=S)C(=O)F, reaction energy 5 kJ/mol; activation energy 257 kJ/mol  ([1,3] hydrogen shift)


# CC(=O)SNO.OCP1CC1
* CC(=O)OCP1CC1.ONS, reaction energy -19 kJ/mol; activation energy 167 kJ/mol
* CC(=O)CCP(CO)SNO, reaction energy -121 kJ/mol; activation energy 258 kJ/mol
* C.O=C(OCP1CC1)SNO, reaction energy -39 kJ/mol; activation energy 331 kJ/mol